Computed reactions, easiest found (electronic energies, gas phase; products apart, ions in contact; machine-learned potential, ±2 kJ/mol)

Start: C/C=C(\C)SC(C)(N)Br
  C/C=C(\C)SC(C)=[NH2+].[Br-]   activation energy 79 kJ/mol, reaction energy 19 kJ/mol
  C/C=C(\C)C(C)(N)SBr   activation energy 149 kJ/mol, reaction energy -4 kJ/mol
  CC(=N)Br.CCC(C)=S   activation energy 162 kJ/mol, reaction energy 45 kJ/mol
  C/C=C(\C)[S-].CC(=[NH2+])Br   activation energy 191 kJ/mol, reaction energy 179 kJ/mol
  C/C=C(\C)S.CC(=N)Br   activation energy 206 kJ/mol, reaction energy 60 kJ/mol
  C=C(N)Br.CCC(C)=S   activation energy 211 kJ/mol, reaction energy 86 kJ/mol

Start: CN1CCCC1(C)CC=O
  CNCCC/C(C)=C\C=O   activation energy 186 kJ/mol, reaction energy 45 kJ/mol
  CN1C[C@H]2C[C@]1(C)C[C@H]2O   activation energy 353 kJ/mol, reaction energy -8 kJ/mol
  CCCN(C)/C(C)=C/C=O   activation energy 380 kJ/mol, reaction energy 25 kJ/mol
  C.CN1CCC/C1=C/C=O   activation energy 384 kJ/mol, reaction energy 34 kJ/mol

Start: CC(=O)SCC#CC=C=S
  C=C=C(C=C=S)OC(C)=S   activation energy 186 kJ/mol, reaction energy 65 kJ/mol
  CC(=O)SC=C=C=CC=S   activation energy 303 kJ/mol, reaction energy 2 kJ/mol
  [C]1C=C=C2CSC(C2)OS1   activation energy 372 kJ/mol, reaction energy 132 kJ/mol

Start: OC1N=C(F)CCO1
  O=C/N=C(/F)CCO   activation energy 185 kJ/mol, reaction energy 25 kJ/mol
  C=C(F)/N=C/O.C=O   activation energy 198 kJ/mol, reaction energy 138 kJ/mol
  N=C(F)CCOC=O   activation energy 207 kJ/mol, reaction energy -21 kJ/mol
  FC1=CCOC=N1.O   activation energy 238 kJ/mol, reaction energy 83 kJ/mol
  O/C=N/C(F)=C\CO   activation energy 285 kJ/mol, reaction energy 57 kJ/mol
  O=CCC(F)/N=C\O   activation energy 334 kJ/mol, reaction energy 22 kJ/mol

Start: C=NC1=NC(C)=CC1
  C=NC1C=CC(C)=N1   activation energy 125 kJ/mol, reaction energy 18 kJ/mol
  C=NC1=CCC(C)=N1   activation energy 132 kJ/mol, reaction energy -1 kJ/mol
  C/N=C1\C=CC(C)=N1   activation energy 242 kJ/mol, reaction energy -3 kJ/mol
  C#N.CC1=CC[C]N1   activation energy 336 kJ/mol, reaction energy 178 kJ/mol
  CC1=NC2=NCC1C2   activation energy 383 kJ/mol, reaction energy 269 kJ/mol

Start: CS[C@H](F)[C@@H](C)[SiH3]
  C/C=C\SC.F[SiH3]   activation energy 113 kJ/mol, reaction energy -83 kJ/mol
  CS/C=C(/C)[SiH3].F   activation energy 218 kJ/mol, reaction energy 50 kJ/mol
  C/C([SiH3])=C\F.CS   activation energy 282 kJ/mol, reaction energy 89 kJ/mol
  C[C@H]1[SiH2]CS[C@@H]1F.[H][H]   activation energy 332 kJ/mol, reaction energy 38 kJ/mol
  CCC(F)SC[SiH3]   activation energy 353 kJ/mol, reaction energy -5 kJ/mol